[1,3] hydrogen shift: 5 computed examples (electronic energies, gas phase; closed-shell steps only; machine-learned potential)

barrier, reaction energy in kcal/mol
COc1ccc(C)n1C>>C=[N+]1[C-](C)C=CC1OC  99 ± 2  46 ± 1
CCC(Br)C(=O)C(C)C>>CCC(Br)C(O)=C(C)C  74 ± 1  10 ± 1
CC=C=C(CC=S)C(=O)S>>CC=C=C(CC=S)C(O)=S  33 ± 1  4 ± 1
C#C[C@@H]1C(=O)CCN[C@H]1C>>C#CC1=C(O)CCNC1C  70 ± 1  2 ± 1
CC1=NN=CON1>>C=C1NN=CON1  63 ± 1  6 ± 1